Isomers, calculated energies in kJ/mol (gas phase, electronic energies; best shapes found; from a machine-learned potential, ±2 kJ/mol)

isomer,energy
CN(N)/C=C/NNCN,0
CN(N)/C=C/N[N-]C[NH3+],233
CN(N)/C=[C-]/N[NH2+]CN,278

isomer,energy
C/N=C1\CCSC1C,0
CNC1=C(C)SCC1,12
C/C=C(/NC)C(C)=S,69
C=CC(NC)C(C)=S,98
CNC1(C(C)=S)CC1,109